[R]C1=CC(=O)OC1=O with hydrogen cyanide ([4+2] cycloaddition): calculated barriers against R (gas phase, no zero-point energy; relative to separate molecules; closed-shell steps only; lowest routes found; machine-learned potential, ±0.8 kcal/mol)

R = methoxycarbonyl: C#N.COC(=O)C1=CC(=O)OC1=O → COC(=O)C1=C2OC=NC1C(=O)O2

| R | barrier (kcal/mol) | reaction energy (kcal/mol) |
|---|---|---|
| ethynyl | 68.5 | 61.3 |
| methyl | 72.8 | 65.3 |
| methoxycarbonyl | 64.3 | 59.3 |
| carbamoyl | 69.3 | 64.3 |
| hydroxymethyl | 72.8 | 65.3 |
| formyl | 67.1 | 59.6 |
| acetyl | 65.0 | 60.0 |
| phenyl | 69.7 | 61.1 |